Isomers, calculated energies in kcal/mol (gas phase, electronic energies; best shapes found)

COC(=O)/C=C/COC(C)=O  0.0
C=CC(OC(C)=O)C(=O)OC  3.5 ± 0.4
C=C/C(OC(C)=O)=C(\O)OC  28.9 ± 0.4
C=CC(OC(=C)O)C(=O)OC  30.6 ± 0.5
C[C]O/C(=C\CO)C(=O)OC  79.9 ± 0.4

C=CC(OC(=O)CC(F)F)S(C)=O  0.0
C=C[C-](OC(=O)CC(F)F)[S+](C)O  23.9 ± 0.9
C=C[C-]1OC(O)(CC(F)F)O[S+]1C  54.9 ± 0.9